Computed reactant, transition state and product (electronic energies, gas phase; ±3 kJ/mol)

C=CC(O)(CCC)NC → C=CC(=O)CCC.CN (loss of methylamine)

24
reactant, positions in Å
C 2.92 0.99 0.03
C 1.72 0.73 0.55
C 0.43 0.82 -0.22
O 0.59 1.54 -1.43
C -0.04 -0.57 -0.66
C -0.28 -1.54 0.48
C -0.89 -2.85 -0.01
N -0.51 1.56 0.62
C -1.90 1.54 0.19
H 3.82 0.90 0.62
H 3.02 1.28 -1.01
H 1.64 0.43 1.59
H 0.76 2.45 -1.16
H -0.95 -0.44 -1.25
H 0.72 -0.97 -1.34
H 0.66 -1.75 1.00
H -0.95 -1.09 1.22
H -1.04 -3.55 0.80
H -0.23 -3.32 -0.75
H -1.85 -2.67 -0.49
H -0.43 1.27 1.58
H -2.37 0.55 0.24
H -2.47 2.22 0.81
H -1.96 1.88 -0.84

24
transition state, 160 kJ/mol above the reactant
C 2.96 1.15 0.34
C 1.78 0.58 0.59
C 0.63 0.72 -0.38
O 0.85 1.55 -1.42
C 0.02 -0.63 -0.76
C -0.27 -1.60 0.37
C -1.06 -2.81 -0.11
N -0.41 1.68 0.34
C -1.85 1.46 0.15
H 3.79 1.05 1.02
H 3.08 1.71 -0.57
H 1.63 -0.00 1.49
H 0.09 2.29 -0.54
H -0.88 -0.44 -1.35
H 0.74 -1.07 -1.46
H 0.67 -1.94 0.82
H -0.82 -1.10 1.17
H -1.25 -3.52 0.69
H -0.52 -3.33 -0.90
H -2.02 -2.50 -0.52
H -0.17 1.89 1.30
H -2.19 0.55 0.65
H -2.39 2.31 0.55
H -2.04 1.39 -0.91

24
product, 16 kJ/mol relative to the reactant
C 3.67 1.19 0.20
C 2.81 0.20 -0.02
C 1.42 0.49 -0.50
O 1.04 1.63 -0.66
C 0.53 -0.70 -0.73
C 0.09 -1.34 0.59
C -0.79 -2.56 0.34
N -1.84 1.57 0.61
C -2.97 1.32 -0.28
H 4.68 0.99 0.53
H 3.37 2.22 0.05
H 3.08 -0.83 0.12
H -1.03 1.84 0.08
H -0.34 -0.37 -1.29
H 1.07 -1.44 -1.33
H 0.96 -1.63 1.17
H -0.46 -0.60 1.17
H -1.11 -3.01 1.28
H -0.25 -3.32 -0.22
H -1.67 -2.29 -0.23
H -2.05 2.34 1.23
H -3.82 0.96 0.30
H -3.30 2.19 -0.86
H -2.70 0.54 -0.98

Changing bonds at start, saddle and product (Å; atoms numbered as listed): C3–N8 1.46, 1.59, 3.61; O4–H13 0.96, 1.38, 2.20; N8–H13 2.36, 1.19, 1.01


COC(S)(CBr)OC → CO.COC(=S)CBr (loss of methanol)

17
reactant, positions in Å
C -0.13 0.05 0.29
O -0.31 1.40 0.46
C 0.71 2.24 -0.07
O 0.04 -0.18 -1.08
C 0.39 -1.49 -1.50
C -1.43 -0.61 0.74
S 1.34 -0.61 1.20
Br -1.88 -0.28 2.59
H 0.49 3.24 0.29
H 1.69 1.92 0.29
H 0.70 2.23 -1.16
H 0.36 -1.47 -2.59
H 1.39 -1.77 -1.17
H -0.32 -2.24 -1.14
H -2.24 -0.19 0.15
H -1.38 -1.68 0.63
H 0.82 -0.34 2.40

17
transition state, 161 kJ/mol above the reactant
C -0.16 -0.27 0.46
O -0.02 1.22 0.89
C 0.61 2.10 -0.06
O 0.03 -0.30 -0.91
C 0.73 -1.42 -1.43
C -1.61 -0.64 0.71
S 1.11 -0.91 1.55
Br -2.22 -0.39 2.51
H 0.68 3.06 0.43
H 1.60 1.72 -0.32
H -0.01 2.16 -0.95
H 0.85 -1.23 -2.49
H 1.70 -1.53 -0.95
H 0.15 -2.34 -1.29
H -2.24 -0.05 0.06
H -1.72 -1.70 0.48
H 0.76 0.75 1.63

17
product, 3 kJ/mol relative to the reactant
C -0.36 -1.14 0.32
O -0.36 1.92 0.63
C 0.98 2.22 0.26
O -0.42 -1.10 -1.01
C 0.77 -1.42 -1.74
C -1.74 -0.81 0.82
S 0.95 -1.52 1.20
Br -1.84 -0.42 2.70
H 1.35 3.11 0.76
H 1.65 1.38 0.46
H 0.97 2.41 -0.81
H 0.50 -1.31 -2.78
H 1.56 -0.72 -1.47
H 1.09 -2.43 -1.51
H -2.11 0.06 0.29
H -2.39 -1.67 0.65
H -0.37 1.69 1.56

Changing bonds at start, saddle and product (Å; atoms numbered as listed): C1–O2 1.37, 1.55, 3.07; S7–H17 1.34, 1.70, 3.49; O2–H17 2.85, 1.17, 0.96